Calculated relative energies of isomers, kcal/mol (electronic energies, gas phase; best shapes found; ±0.6 kcal/mol)

| isomer | energy |
|---|---|
| CC/N=C(/C)CP | 0 |
| C=C(C)N(P)CC | 1 |
| C=C(CP)NCC | 2 |

---

| isomer | energy |
|---|---|
| C[Si@H]1C(F)=C(Br)[C@@H]1N | 0 |
| C/[SiH]=C(F)/C(Br)=C/N | 22 |
| C[Si-]1[C@@H](F)[C@@]1(Br)C=[NH2+] | 24 |
| C/[SiH]=C(F)\C(Br)=C/N | 25 |
| C=[SiH]C(N)/C(Br)=C/F | 35 |

---

| isomer | energy |
|---|---|
| CN1CSC(C)(C)C1 | 0 |
| CC1CCN(CS)C1 | 2 |
| C=C(C)CN(C)CS | 17 |
| C=C(C)C[NH+](C)C[S-] | 36 |
| C=C(C)C[NH+](C)[CH-]S | 69 |

---

| isomer | energy |
|---|---|
| C[C@H]1C=C[C@H](N)ON1C | 0 |
| CC(/C=C\C=N)N(C)O | 13 |
| C[C@H]1C[C@@H]2N[C@@H]2ON1C | 17 |

---

| isomer | energy |
|---|---|
| N=C1CCC(Cl)=C1O | 0 |
| CCC(Cl)C(=O)C#N | 6 |
| CC/C(Cl)=C(/O)C#N | 7 |
| C/C=C(\Cl)C(O)=C=N | 38 |
| N=C=C(O)C1(Cl)CC1 | 48 |
| CC/C(Cl)=C(/[O-])C#[NH+] | 56 |

---

| isomer | energy |
|---|---|
| CSC(F)(Br)c1cc[nH]c1 | 0 |
| CSC(F)(Br)C1=CC=NC1 | 16 |
| CSC(F)(Br)C1=CCN=C1 | 16 |
| CSC1NC=C/C1=C(\F)Br | 22 |